Calculated reactions (gas phase, no zero-point energy; ±0.4 kcal/mol)

C#C[N:1]1[C@H:2]2[O:3][C@@H:4]12>>C#C/[N:1]=[CH:4]/[CH:2]=[O:3]
broken N1–C2, O3–C4
reaction energy -72.8 kcal/mol; barrier 4.1 kcal/mol